Calculated start, saddle point and product (electronic energies, gas phase; from a machine-learned potential, ±0.6 kcal/mol)

C=C(S)C(=N)CN → C=C([S-])C(=[NH2+])CN ([1,4] hydrogen shift)

15
reactant, positions in Å
C 1.7 1.4 0.1
C 0.5 1.3 -0.4
S -0.1 2.7 -1.3
C -0.4 0.1 -0.2
N -1.6 0.1 -0.7
C 0.2 -1.0 0.6
N -0.7 -2.2 0.7
H 2.1 0.5 0.7
H 2.4 2.2 -0.0
H -1.3 2.1 -1.5
H -2.0 -0.7 -0.5
H 0.4 -0.7 1.6
H 1.1 -1.4 0.1
H -0.9 -2.6 -0.2
H -1.5 -2.0 1.2

15
transition state, 12.4 kcal/mol above the reactant
C 1.8 1.4 0.1
C 0.6 1.4 -0.4
S -0.2 2.6 -1.3
C -0.3 0.2 -0.2
N -1.4 0.3 -0.7
C 0.2 -1.0 0.6
N -0.8 -2.1 0.7
H 2.2 0.5 0.7
H 2.5 2.2 -0.0
H -1.4 1.4 -1.2
H -2.1 -0.5 -0.7
H 0.4 -0.7 1.6
H 1.1 -1.4 0.1
H -1.0 -2.5 -0.2
H -1.6 -1.9 1.2

15
product, 10.8 kcal/mol relative to the reactant
C 1.8 1.4 0.1
C 0.6 1.4 -0.4
S -0.1 2.7 -1.3
C -0.3 0.2 -0.2
N -1.4 0.3 -0.7
C 0.2 -1.0 0.6
N -0.8 -2.1 0.6
H 2.2 0.5 0.7
H 2.5 2.2 -0.0
H -1.6 1.2 -1.2
H -2.1 -0.5 -0.6
H 0.4 -0.7 1.6
H 1.1 -1.4 0.1
H -1.0 -2.5 -0.3
H -1.6 -1.9 1.1

Changing bonds at start, saddle and product (Å; atoms numbered as listed): S3–H10 1.34, 1.70, 2.08; N5–H10 2.12, 1.23, 1.06


CC1=C(O)[C@@H](C=S)[C@H]2O[C@@H]12 → CC(=C/C=O)/C(O)=C/C=S

18
reactant, positions in Å
C -0.9 -2.2 0.8
C -0.5 -1.0 0.1
C -0.6 0.3 0.6
O -1.2 0.6 1.7
C -0.0 1.3 -0.4
C 1.0 2.3 0.1
S 1.2 2.6 1.7
C 0.6 0.4 -1.5
O 1.6 -0.4 -1.1
C 0.3 -1.0 -1.2
H -1.4 -2.0 1.8
H -1.6 -2.8 0.2
H -0.0 -2.9 1.0
H -0.7 1.4 2.1
H -0.8 1.9 -0.8
H 1.6 2.8 -0.6
H 0.7 0.8 -2.5
H 0.1 -1.7 -1.9

18
transition state, 29.6 kcal/mol above the reactant
C -1.3 -2.2 0.7
C -0.7 -1.0 -0.0
C -0.5 0.3 0.6
O -0.6 0.4 1.9
C 0.1 1.3 -0.3
C 0.8 2.4 0.2
S 1.4 2.6 1.7
C 0.9 0.2 -1.4
O 2.1 -0.3 -1.0
C 0.0 -1.0 -1.2
H -2.0 -1.9 1.4
H -1.7 -2.9 -0.0
H -0.5 -2.7 1.3
H -0.1 1.2 2.1
H -0.7 1.6 -1.0
H 1.1 3.1 -0.6
H 0.9 0.7 -2.4
H 0.1 -1.9 -1.8

18
product, -17.3 kcal/mol relative to the reactant
C -1.6 -1.6 0.5
C -0.4 -0.9 -0.2
C 0.1 0.2 0.6
O 0.4 -0.1 1.8
C 0.0 1.5 0.2
C 0.4 2.7 0.9
S 0.9 2.7 2.5
C 1.2 -0.7 -2.0
O 2.1 -0.0 -1.5
C 0.1 -1.3 -1.4
H -2.4 -0.9 0.7
H -1.9 -2.4 -0.2
H -1.2 -2.1 1.4
H 0.7 0.7 2.3
H -0.3 1.7 -0.9
H 0.3 3.6 0.4
H 1.4 -1.0 -3.1
H -0.4 -2.1 -1.9

Changing bonds at start, saddle and product (Å; atoms numbered as listed): C5–C8 1.52, 1.77, 3.36; O9–C10 1.45, 2.16, 2.39